Calculated reactions, lowest barriers found (gas phase, no zero-point energy; relative to separate molecules; products apart, ions in contact; closed-shell steps only; machine-learned potential)

reactant: COCNC1(N)CC1
product: CC/C(N)=N/COC
barrier: 50.6 ± 0.6 kcal/mol
reaction energy: -25.5 ± 0.6 kcal/mol

reactant: COCNC1(N)CC1
product: CCC(=N)NCOC
barrier: 52.1 ± 0.8 kcal/mol
reaction energy: -25.0 ± 0.6 kcal/mol

reactant: COCNC1(N)CC1
product: C=NC1(N)CC1.CO
barrier: 59.0 ± 0.6 kcal/mol
reaction energy: +15.9 ± 0.6 kcal/mol

reactant: COCNC1(N)CC1
product: COCN=C1CC1.N
barrier: 60.3 ± 0.6 kcal/mol
reaction energy: +24.7 ± 0.6 kcal/mol

reactant: COCNC1(N)CC1
product: COCN.N=C1CC1
barrier: 61.7 ± 0.6 kcal/mol
reaction energy: +26.8 ± 0.6 kcal/mol

reactant: COCNC1(N)CC1
product: COCNC1([NH3+])[CH-]C1
barrier: 73.2 ± 0.6 kcal/mol
reaction energy: +66.9 ± 0.6 kcal/mol

reactant: COCNC1(N)CC1
product: COC[NH2+]C1(N)[CH-]C1
barrier: 78.5 ± 0.6 kcal/mol
reaction energy: +70.0 ± 0.6 kcal/mol

reactant: [O-]CCCC(Cl)CF
product: FCC1CCCO1.[Cl-]
barrier: 8.7 ± 0.6 kcal/mol
reaction energy: -39.9 ± 0.6 kcal/mol

reactant: [O-]CCCC(Cl)CF
product: OCCC[C-](Cl)CF
barrier: 9.0 ± 0.6 kcal/mol
reaction energy: +5.6 ± 0.6 kcal/mol

reactant: [O-]CCCC(Cl)CF
product: OCCC/C=C/F.[Cl-]
barrier: 9.9 ± 0.6 kcal/mol
reaction energy: -27.0 ± 0.6 kcal/mol

reactant: [O-]CCCC(Cl)CF
product: OCCC/C=C\F.[Cl-]
barrier: 10.3 ± 0.6 kcal/mol
reaction energy: -28.9 ± 0.6 kcal/mol

reactant: [O-]CCCC(Cl)CF
product: OC[CH-]CC(Cl)CF
barrier: 44.5 ± 0.6 kcal/mol
reaction energy: +28.3 ± 0.6 kcal/mol

reactant: C=NC(N)(O)OCC
product: C=NC(N)=O.CCO
barrier: 35.1 ± 0.6 kcal/mol
reaction energy: -3.1 ± 0.6 kcal/mol

reactant: C=NC(N)(O)OCC
product: C=NC(=O)OCC.N
barrier: 38.9 ± 0.6 kcal/mol
reaction energy: -2.5 ± 0.6 kcal/mol

reactant: C=NC(N)(O)OCC
product: C/N=C(\N)O.CC=O
barrier: 40.5 ± 0.6 kcal/mol
reaction energy: -2.8 ± 0.6 kcal/mol

reactant: C=NC(N)(O)OCC
product: C=NC(=N)OCC.O
barrier: 46.2 ± 0.6 kcal/mol
reaction energy: +8.1 ± 0.6 kcal/mol

reactant: C=NC(N)(O)OCC
product: C=NC(=N)O.CCO
barrier: 49.5 ± 0.6 kcal/mol
reaction energy: +12.1 ± 0.6 kcal/mol

reactant: FC1=CC/1=N\C[SiH3]
product: C#C/C(F)=N/C[SiH3]
barrier: 32.6 ± 0.5 kcal/mol
reaction energy: -28.4 ± 0.5 kcal/mol

reactant: FC1=CC/1=N\C[SiH3]
product: C=C(F)[C]/N=C\[SiH3]
barrier: 35.6 ± 0.5 kcal/mol
reaction energy: -14.6 ± 0.5 kcal/mol

reactant: FC1=CC/1=N\C[SiH3]
product: C=NC1=C(F)C1[SiH3]
barrier: 47.0 ± 0.5 kcal/mol
reaction energy: +2.2 ± 0.5 kcal/mol

reactant: FC1=CC/1=N\C[SiH3]
product: FC1=C(N2C[SiH2]2)C1
barrier: 48.3 ± 0.6 kcal/mol
reaction energy: +6.0 ± 0.5 kcal/mol

reactant: FC1=CC/1=N\C[SiH3]
product: FC1C=C1N1C[SiH2]1
barrier: 53.5 ± 0.5 kcal/mol
reaction energy: -10.9 ± 0.5 kcal/mol

reactant: NCSN1CC1C=S
product: NCS/N=C/C=C\S
barrier: 25.5 ± 2.1 kcal/mol
reaction energy: -23.9 ± 0.6 kcal/mol

reactant: NCSN1CC1C=S
product: C=[N+](/C=C/[S-])SCN
barrier: 34.6 ± 0.6 kcal/mol
reaction energy: +9.0 ± 0.6 kcal/mol

reactant: NCSN1CC1C=S
product: S=CC1CNSCN1
barrier: 49.3 ± 2.1 kcal/mol
reaction energy: -24.1 ± 0.6 kcal/mol

reactant: NCSN1CC1C=S
product: C1NSCC2CN2S1
barrier: 68.0 ± 0.6 kcal/mol
reaction energy: -6.8 ± 0.6 kcal/mol

reactant: CCC(O)(Cl)N1CC1
product: CCC(=O)N1CC1.Cl
barrier: 12.2 ± 0.6 kcal/mol
reaction energy: +3.0 ± 0.6 kcal/mol

reactant: CCC(O)(Cl)N1CC1
product: CC/C(O)=N/CCCl
barrier: 47.3 ± 0.6 kcal/mol
reaction energy: -19.4 ± 0.6 kcal/mol

reactant: CCC(O)(Cl)N1CC1
product: C/C=C(\Cl)N1CC1.O
barrier: 83.1 ± 0.6 kcal/mol
reaction energy: +20.4 ± 0.6 kcal/mol

reactant: CCC(O)(Cl)N1CC1
product: CC.O=C(Cl)N1CC1
barrier: 90.0 ± 0.6 kcal/mol
reaction energy: +6.5 ± 0.6 kcal/mol

reactant: CCOC(=O)O.N/C=C/C#CO
product: CCC(=C=O)/C=C/N.O=C(O)O
barrier: 39.0 ± 0.8 kcal/mol
reaction energy: -37.0 ± 0.8 kcal/mol

reactant: CCOC(=O)O.N/C=C/C#CO
product: CCOC(O)(O)N/C=C/C#CO
barrier: 47.1 ± 0.8 kcal/mol
reaction energy: +6.6 ± 0.8 kcal/mol

reactant: CCOC(=O)O.N/C=C/C#CO
product: CCO[C@@]1(O)OC(O)=C=C[C@@H]1N
barrier: 49.1 ± 0.8 kcal/mol
reaction energy: +7.3 ± 0.8 kcal/mol

reactant: CCOC(=O)O.N/C=C/C#CO
product: CCOC(O)(O)C(O)=C=C=CN
barrier: 49.7 ± 0.8 kcal/mol
reaction energy: +6.9 ± 0.8 kcal/mol

reactant: CCOCN(S)OC(C)Cl
product: C=CON(S)COCC.Cl
barrier: 42.8 ± 0.7 kcal/mol
reaction energy: +25.0 ± 0.7 kcal/mol

reactant: CCOCN(S)OC(C)Cl
product: CC(O)Cl.CCOCN=S
barrier: 46.3 ± 0.7 kcal/mol
reaction energy: -2.1 ± 2.1 kcal/mol

reactant: CCOCN(S)OC(C)Cl
product: C=CCl.CCOCN(O)S
barrier: 72.0 ± 0.7 kcal/mol
reaction energy: +26.7 ± 0.7 kcal/mol

reactant: COC1(OC)CCC(=O)C1
product: COC1(OC)CC=C(O)C1
barrier: 78.4 ± 0.4 kcal/mol
reaction energy: +12.5 ± 0.4 kcal/mol

reactant: COC1(OC)CCC(=O)C1
product: COC1(OC)C=C(O)CC1
barrier: 78.7 ± 0.4 kcal/mol
reaction energy: +11.8 ± 0.4 kcal/mol

reactant: COC1(OC)CCC(=O)C1
product: COC.O=C1CCC(=O)C1
barrier: 78.9 ± 0.4 kcal/mol
reaction energy: +11.9 ± 0.4 kcal/mol

reactant: COC1(OC)CCC(=O)C1
product: CO[C@@]12CC[C@@](O)(CO1)C2
barrier: 87.1 ± 0.4 kcal/mol
reaction energy: +2.0 ± 0.4 kcal/mol

reactant: COC1(OC)CCC(=O)C1
product: COC(C)(CC=C=O)OC
barrier: 93.7 ± 0.4 kcal/mol
reaction energy: +22.6 ± 0.4 kcal/mol

reactant: COC1(OC)CCC(=O)C1
product: CCC(C=C=O)(OC)OC
barrier: 95.0 ± 0.4 kcal/mol
reaction energy: +24.7 ± 0.4 kcal/mol

reactant: COC1(OC)CCC(=O)C1
product: CCC(=O)C=C(OC)OC
barrier: 102.7 ± 0.4 kcal/mol
reaction energy: +13.7 ± 0.4 kcal/mol

reactant: CCC(N)(O)NC
product: CCC(N)=O.CN
barrier: 38.2 ± 0.5 kcal/mol
reaction energy: -1.1 ± 0.5 kcal/mol

reactant: CCC(N)(O)NC
product: CCC(=N)NC.O
barrier: 39.5 ± 0.5 kcal/mol
reaction energy: +5.7 ± 0.5 kcal/mol

reactant: CCC(N)(O)NC
product: CC/C(N)=N/C.O
barrier: 39.6 ± 0.5 kcal/mol
reaction energy: +6.0 ± 0.5 kcal/mol

reactant: CCC(N)(O)NC
product: CCC(=O)NC.N
barrier: 41.0 ± 0.5 kcal/mol
reaction energy: -6.3 ± 0.5 kcal/mol

reactant: CCC(N)(O)NC
product: CCC(=N)O.CN
barrier: 50.2 ± 0.5 kcal/mol
reaction energy: +10.2 ± 0.5 kcal/mol

reactant: CCC(N)(O)NC
product: CC/C(O)=N\C.N
barrier: 56.3 ± 0.5 kcal/mol
reaction energy: +7.3 ± 0.5 kcal/mol

reactant: CCC(N)(O)NC
product: CC/C(O)=N/C.N
barrier: 61.5 ± 0.5 kcal/mol
reaction energy: +8.2 ± 0.5 kcal/mol

reactant: CC(O)C(N)=C=C=O
product: C[C@@H]1O[C@]1(N)C=C=O
barrier: 34.2 ± 0.6 kcal/mol
reaction energy: +9.1 ± 0.6 kcal/mol

reactant: CC(O)C(N)=C=C=O
product: CC(O)C(=N)C=C=O
barrier: 44.1 ± 0.6 kcal/mol
reaction energy: -6.0 ± 0.6 kcal/mol

reactant: CC(O)C(N)=C=C=O
product: CC1OC(O)=C=C1N
barrier: 62.8 ± 0.6 kcal/mol
reaction energy: +15.6 ± 0.6 kcal/mol

reactant: CC(O)C(N)=C=C=O
product: C=CO.NC#CC=O
barrier: 70.8 ± 0.6 kcal/mol
reaction energy: +42.7 ± 0.6 kcal/mol

reactant: CC(O)C(N)=C=C=O
product: C=CC(N)=C=C=O.O
barrier: 73.6 ± 0.6 kcal/mol
reaction energy: +15.6 ± 0.6 kcal/mol

reactant: CC(O)C(N)=C=C=O
product: C/C(O)=C(/N)C#CO
barrier: 80.8 ± 0.6 kcal/mol
reaction energy: +23.4 ± 0.6 kcal/mol

reactant: CC(O)C(N)=C=C=O
product: C.NC(=C=C=O)C=O
barrier: 88.6 ± 0.6 kcal/mol
reaction energy: +11.8 ± 0.6 kcal/mol

reactant: COCSCN.[O-]C1=C=[NH+]NC1
product: COCSCNC1NNCC1=O
barrier: 23.5 ± 0.9 kcal/mol
reaction energy: -47.6 ± 0.9 kcal/mol

reactant: COCSCN.[O-]C1=C=[NH+]NC1
product: CO[C@@H](SCN)[C@H]1NNCC1=O
barrier: 25.6 ± 0.9 kcal/mol
reaction energy: -49.9 ± 0.8 kcal/mol